Computed reactions, easiest found (electronic energies, gas phase; reactants and products apart; closed-shell steps only)

product, barrier, reaction energy (kJ/mol)

# CCC/C(=C\F)C(C)O
C=C.C=C(CF)C(C)O	265 ± 3	+116 ± 3

# CNN(C)COC(C#N)ON
C=O.CNN(C)C(C#N)ON	257 ± 3	+55 ± 3
CNN(C)COC=C=N.N=O	292 ± 3	+235 ± 3
CN1COC(ON)[C]NN1C	318 ± 9	+223 ± 3

# C/N=C(\F)OC.N/[NH+]=C(\[O-])[C]Cl
CO/C(F)=N/CC(Cl)C(=O)NN	37 ± 9	-383 ± 9